Calculated reactions (electronic energies, gas phase)

C[C:3](C)(C1=[N:4]C1)[CH2:2]C(F)=[CH2:1] → C[C:3](C)=C1C[N:4]1[CH2:1]C(F)=[CH2:2] ([3,3] sigmatropic shift): broken C2–C3; formed C1–N4; Ea = 43.4 ± 0.7 kcal/mol

C[C:3](C1=NC1)([CH2:2]C(F)=[CH2:1])[CH3:4] → C[C:3](C1=NC1)=[CH2:4].FC([CH3:1])=[CH2:2] (fragmentation): broken C2–C3, C4–H5; formed C1–H5; Ea = 56.5 ± 0.7 kcal/mol

C=C(F)C[C:1](C)(C)[C:2]1=[N:3][CH2:4]1 → C=C(F)C[C:1](C)(C)[CH2:4][C:2]#[N:3] (rearrangement): broken C1–C2, N3–C4; formed C1–C4; Ea = 58.6 ± 2.1 kcal/mol

NC[NH:1][S:2][CH2:3][Cl:4] → NC[NH:1][CH2:3][S:2][Cl:4] (rearrangement): broken N1–S2, C3–Cl4; formed N1–C3, S2–Cl4; Ea = 47.9 ± 0.4 kcal/mol

ClCS[NH:3][CH2:2][NH2:1] → ClCS[N:3]=[CH2:2].[NH3:1] (loss of ammonia): broken N1–C2, N3–H4; formed N1–H4; Ea = 51.5 ± 0.4 kcal/mol

NC[NH:1][S:2][CH2:3]Cl → Cl[CH:3]=[S:2].NC[NH2:1] (fragmentation): broken N1–S2, C3–H4; formed N1–H4; Ea = 53.1 ± 0.4 kcal/mol

ClCS[NH:3][CH2:2][NH2:1] → ClCS[NH2:3].[NH:1]=[CH2:2] (fragmentation): broken N1–H4, C2–N3; formed N3–H4; Ea = 65.6 ± 0.4 kcal/mol